Loss of acetylene, calculated reaction energy (gas phase, no zero-point energy; products apart; closed-shell steps only; ±0.6 kcal/mol)

(reaction energy; kcal/mol)
C=CC(C)(O)C(=O)C#N → C#C.C/C(O)=C(\O)C#N: +42
C=CN(C=C)C(=C)CC → C#C.C=C/N=C(/C)CC: +33
C=CC/C(=C/N)CC → C#C.C=C(CC)CN: +43
C=CN(C=C)C(=C)CC → C#C.C=C(CC)/N=C\C: +35
C#CC1CNC(=N)C1 → C#C.N=C1C=CCN1: +25